Calculated reaction path (gas phase, electronic energies; from a machine-learned potential, ±0.03 eV)

O[C@]1(Br)C[C@@H]2C=C(OCC2)O1 → O=C(Br)CC1CCOC(=O)C1

Start (Å)
O 1.88 1.45 -1.51
C 1.81 0.61 -0.44
Br 3.60 0.43 0.25
C 1.19 -0.76 -0.75
C -0.34 -0.64 -0.71
C -0.75 0.85 -0.87
C -0.25 1.30 0.33
O -1.01 1.39 1.42
C -1.74 0.09 1.41
C -0.94 -1.04 0.71
O 1.05 1.19 0.65
H 0.95 1.53 -1.82
H 1.54 -1.05 -1.74
H 1.54 -1.50 -0.03
H -0.79 -1.24 -1.49
H -1.82 1.00 -0.95
H -2.70 0.25 0.94
H -1.88 -0.14 2.47
H -1.63 -1.88 0.61
H -0.14 -1.36 1.37

Saddle point (Å), 0.11 eV above the start
O 1.74 1.40 -1.58
C 1.87 0.64 -0.51
Br 3.71 0.57 0.09
C 1.24 -0.76 -0.62
C -0.30 -0.61 -0.67
C -0.62 0.92 -0.87
C -0.15 1.26 0.41
O -0.92 1.25 1.48
C -1.79 0.07 1.33
C -1.02 -1.07 0.65
O 1.12 1.25 0.68
H 0.63 1.37 -1.65
H 1.64 -1.19 -1.53
H 1.56 -1.37 0.22
H -0.69 -1.15 -1.52
H -1.69 1.08 -0.97
H -2.68 0.36 0.77
H -2.08 -0.19 2.35
H -1.73 -1.87 0.44
H -0.29 -1.46 1.36

Product (Å), -3.49 eV from the start
O 1.95 0.52 -2.42
C 2.29 -0.02 -1.43
Br 4.19 -0.37 -1.09
C 1.42 -0.55 -0.33
C -0.07 -0.29 -0.56
C -0.40 1.20 -0.39
C -0.59 1.57 1.07
O -1.46 0.79 1.75
C -2.02 -0.32 1.02
C -0.91 -1.14 0.41
O -0.03 2.47 1.62
H 0.36 1.85 -0.81
H 1.63 -1.62 -0.25
H 1.76 -0.11 0.61
H -0.30 -0.56 -1.59
H -1.34 1.42 -0.90
H -2.72 0.06 0.27
H -2.58 -0.88 1.76
H -1.33 -2.01 -0.10
H -0.29 -1.51 1.22

Changing bonds at start, saddle and product (Å; atoms numbered as listed): O1–H12 0.98, 1.11, 2.62; C2–O11 1.45, 1.54, 4.58; C6–H12 2.06, 1.54, 1.09


C=NC(CN)CO → C/N=C/CO.C=N

Start (Å)
C 0.77 -0.23 2.03
N 0.45 -0.72 0.91
C 0.35 0.18 -0.23
C -1.13 0.38 -0.59
N -1.95 1.00 0.44
C 1.12 -0.46 -1.38
O 0.63 -1.75 -1.68
H 0.99 0.83 2.17
H 0.85 -0.88 2.89
H 0.80 1.16 0.01
H -1.16 1.00 -1.48
H -1.56 -0.58 -0.84
H -1.57 1.89 0.72
H -1.99 0.42 1.26
H 0.99 0.14 -2.28
H 2.18 -0.49 -1.13
H 0.57 -2.21 -0.84

Saddle point (Å), 2.15 eV above the start
C 0.17 -0.08 1.96
N 0.55 -0.68 0.81
C 0.77 0.08 -0.23
C -1.26 0.56 -0.56
N -1.81 0.83 0.62
C 1.17 -0.61 -1.51
O 0.64 -1.91 -1.57
H 0.59 0.91 2.19
H 0.04 -0.73 2.82
H 1.08 1.12 -0.11
H -0.97 1.36 -1.22
H -1.48 -0.40 -1.01
H -1.70 1.82 0.85
H -1.06 0.27 1.53
H 0.81 -0.05 -2.38
H 2.27 -0.63 -1.57
H 0.54 -2.18 -0.65

Product (Å), 0.68 eV from the start
C -0.21 -0.54 2.21
N 0.28 -0.91 0.90
C 1.09 -0.13 0.32
C -1.70 0.87 -1.31
N -1.17 1.79 -0.61
C 1.59 -0.48 -1.05
O 1.05 -1.69 -1.50
H 0.23 0.40 2.57
H 0.02 -1.33 2.92
H 1.43 0.81 0.77
H -2.60 1.01 -1.91
H -1.25 -0.12 -1.31
H -1.69 2.65 -0.70
H -1.29 -0.42 2.16
H 1.34 0.33 -1.73
H 2.69 -0.54 -1.01
H 0.54 -2.03 -0.75

Changing bonds at start, saddle and product (Å; atoms numbered as listed): C3–C4 1.53, 2.11, 3.38; N5–H14 1.01, 1.31, 3.54; C1–H14 2.93, 1.34, 1.09


CO[C@@]1(F)CC(C)(C)[C@@H]1C → COC1=CC(C)(C)C1C.F (loss of hydrogen fluoride)

Start (Å)
C 0.41 -2.61 -2.02
O 0.21 -2.22 -0.66
C 0.44 -0.89 -0.44
F 1.80 -0.63 -0.63
C -0.40 0.18 -1.16
C -0.51 0.94 0.19
C -1.90 1.40 0.57
C 0.49 2.08 0.28
C -0.03 -0.36 0.92
C 0.95 -0.30 2.06
H -0.28 -2.08 -2.67
H 1.43 -2.41 -2.33
H 0.22 -3.67 -2.07
H 0.09 0.70 -1.98
H -1.35 -0.24 -1.48
H -2.22 2.23 -0.07
H -2.62 0.59 0.48
H -1.92 1.76 1.60
H 0.53 2.48 1.30
H 0.18 2.89 -0.39
H 1.49 1.77 -0.01
H -0.91 -0.95 1.19
H 1.23 -1.30 2.38
H 1.85 0.23 1.78
H 0.50 0.21 2.92

Saddle point (Å), 2.24 eV above the start
C 0.38 -2.54 -1.98
O 0.17 -2.24 -0.58
C -0.06 -1.02 -0.31
F 2.09 -0.30 -1.09
C -0.38 0.16 -1.08
C -0.60 0.93 0.26
C -2.05 1.25 0.56
C 0.30 2.14 0.42
C -0.11 -0.37 1.03
C 1.18 -0.36 1.83
H -0.48 -2.22 -2.56
H 1.28 -1.99 -2.26
H 0.51 -3.61 -2.03
H 0.72 0.31 -1.41
H -1.09 0.16 -1.91
H -2.41 2.02 -0.12
H -2.68 0.37 0.44
H -2.16 1.62 1.58
H 0.25 2.53 1.43
H -0.04 2.94 -0.26
H 1.33 1.90 0.17
H -0.93 -0.80 1.60
H 1.37 -1.36 2.23
H 2.01 -0.08 1.18
H 1.09 0.33 2.67

Product (Å), 0.67 eV from the start
C 0.19 -2.57 -1.98
O 0.21 -2.29 -0.58
C -0.11 -1.02 -0.29
F 2.48 0.14 -1.59
C -0.46 0.08 -0.99
C -0.64 0.90 0.29
C -2.08 1.28 0.58
C 0.27 2.11 0.44
C -0.18 -0.40 1.07
C 1.10 -0.37 1.88
H -0.79 -2.31 -2.40
H 0.97 -2.00 -2.49
H 0.37 -3.63 -2.09
H 1.59 0.10 -1.32
H -0.66 0.30 -2.03
H -2.43 2.02 -0.14
H -2.73 0.40 0.51
H -2.18 1.70 1.58
H 0.21 2.52 1.45
H -0.04 2.89 -0.26
H 1.31 1.88 0.23
H -1.00 -0.81 1.67
H 1.34 -1.37 2.25
H 1.94 -0.03 1.28
H 1.00 0.29 2.74

Changing bonds at start, saddle and product (Å; atoms numbered as listed): C3–F4 1.40, 2.40, 3.12; C5–H14 1.09, 1.16, 2.07; F4–H14 2.55, 1.53, 0.93